Addition, calculated (gas phase, no zero-point energy; relative to separate molecules; closed-shell steps only; from a machine-learned potential)

(barrier; kcal/mol)
C=CC=C.CS(=O)(=O)CN=C=N | C=CC(C)N(C#N)CS(C)(=O)=O | 29.5 ± 0.8
C=CC=C.O=C1C=C(F)C(=O)N1 | C=CC(C)OC1=NC(=O)C=C1F | 43.3 ± 0.8
CC(C)(F)C=S.OC#CS | CC(C)(F)C(S)C(O)=C=S | 11.1 ± 0.7
N#CC1=CC(=O)NC1=O.NO | N=C=C1C(=O)NC(=O)C1ON | 45.3 ± 0.8
Br.N=C=NCc1ccc(N)cc1 | N=C=NCC1=CC=C(N)C(Br)C1 | 39.6 ± 0.8
Br.N=C=NCCC(=O)O | N=C(Br)NCCC(=O)O | 8.0 ± 0.6
NO.O=CC1=CC(=O)NC1=O | O=CC1(NO)CC(=O)NC1=O | 40.6 ± 0.8
Br.N=C=NCc1ccc(F)cc1 | N=C=NC[C@H]1C=C[C@](F)(Br)C=C1 | 38.2 ± 0.9
C=P.CN=C=N | CN(C#N)CP | 22.8 ± 0.4
F.NC(=O)C1=CC(=O)NC1=O | NC(=O)[C@@H]1C(=O)NC(=O)[C@H]1F | 59.4 ± 0.8
C#N.N=C=NCF | C=NN(C#N)CF | 47.8 ± 0.5
Br.COc1ccc(CN=C=N)cc1 | COC1(Br)C=CC(CN=C=N)=CC1 | 30.2 ± 0.9
Nc1ccccc1.O=C1C=C(C(F)F)C(=O)N1 | NC1=C[C@@H]([C@H]2C(=O)NC(=O)C2=C(F)F)CC=C1 | 50.6 ± 1.2
C#[N+][O-].C=C(C)C1=CC(=O)NC1=O | C#[N+]OC1C(=O)NC([O-])=C1C(=C)C | 41.1 ± 2.2
C=C(Br)C(N)F.N=CC/C=C\O | N=CC[C@@H](C=O)C[C@H](Br)[C@H](N)F | 33.7 ± 0.8
CN(C)C.N=C=NCCC(=O)O | CN(C)CC(=N)NCCC(=O)O | 72.3 ± 0.8
C=CO.CC(C)(C)CN=C=N | CC(C)(C)CNC(=N)CC=O | 20.5 ± 0.8
N=C=NCOC(F)(F)F.c1ccoc1 | N#CN(COC(F)(F)F)C1C=COC1 | 32.6 ± 1.0
C=CC=C.O=C1C=C(F)C(=O)N1 | C=C=CCC1(O)NC(=O)C=C1F | 50.5 ± 0.8
C=COC.N=C=NCC(F)F | COCCC(=N)/N=C/C(F)F | 35.6 ± 0.8
CNC.O=C1C=C(CCO)C(=O)N1 | CN(C)C1(CCO)CC(=O)NC1=O | 33.8 ± 0.9
COC(=O)C1=CC(=O)NC1=O.N | COC(=O)C1=CC(N)(O)NC1=O | 40.1 ± 0.9
COCCN=C=N.Cl | COCC/N=C(/N)Cl | 6.8 ± 0.6
CCN=C=N.CS | CCNC(=N)SC | 35.3 ± 0.5
C=CC(=C)OC.N=C=NCN | C=C(CCN(C#N)CN)OC | 35.4 ± 0.8